Easiest computed reactions found for CC(=C=O)OC(F)(F)F, by partner (gas phase, electronic energies; relative to separate molecules)

| partner | products | barrier (kJ/mol) | reaction energy (kJ/mol) |
|---|---|---|---|
| phosphine | CC(P)(C=O)OC(F)(F)F | 135 ± 3 | -133 ± 3 |
| hydroxylamine | CC(OC(F)(F)F)C(=O)ON | 143 ± 3 | -198 ± 3 |
| hydrogen chloride | CC(OC(F)(F)F)C(=O)Cl | 77 ± 3 | -151 ± 3 |
| imidazole | C[C@@]1(OC(F)(F)F)C(=O)[C@H]2N=C[C@@H]1N2 | 129 ± 9 | -53 ± 4 |
| trimethylphosphine | CC(OC(F)(F)F)C(=O)CP(C)C | 213 ± 4 | -164 ± 4 |
| silane | C/C(=C\O[SiH3])OC(F)(F)F | 92 ± 3 | -219 ± 3 |
| 2-methoxybutadiene | COC1=CCC(=O)C(C)(OC(F)(F)F)C1 | 88 ± 9 | -233 ± 4 |